Calculated reactions, lowest barriers found (electronic energies, gas phase; reactants and products apart; closed-shell steps only)

product, barrier, reaction energy (kcal/mol)

# C#CC(N)CF.C=C/C=C/N=N
N=N[C@@H]1C=CCC=C1[C@@H](N)CF	23.0 ± 0.8	-55.0 ± 0.8  ([4+2] cycloaddition)
CC(C=C=C(N)CF)/C=C/N=N	36.0 ± 0.8	-26.6 ± 0.8  (addition)
C#C[C@@H](CF)N[C@H](C=C)CN=N	51.4 ± 0.8	-8.2 ± 0.8  (addition)

# CCONC(C)C
CC(C)=N.CCO	60.0 ± 0.5	-22.9 ± 0.5  (loss of ethanol)
CC(C)N.CC=O	73.4 ± 2.1	-26.1 ± 0.5  (loss of acetaldehyde)
C=CC.CCON	75.5 ± 0.5	+24.0 ± 0.5  (loss of propene)

# NC(N)(Br)N=S
NC(N)=NSBr	6.1 ± 2.0	-34.7 ± 2.0  ([1,3] shift of a group)
Br.NC12N=S1N2	36.3 ± 2.0	+5.2 ± 2.0  (loss of hydrogen bromide)

# C#CC(O)/N=C/C
C=C=CO.CC#N	41.2 ± 0.5	-1.3 ± 0.5
C#CC=O.CC=N	44.5 ± 0.5	+14.3 ± 0.5
C=CN1C(=C)C1O	56.3 ± 0.5	+8.6 ± 0.5
C/C=N/C1(O)C=C1	66.0 ± 0.5	+11.3 ± 0.5
C=C1OC1/N=C/C	73.7 ± 0.5	+0.2 ± 0.5
C#C.C/C=N/C=O	73.9 ± 0.5	+9.1 ± 0.5  (loss of acetylene)
C#C/C=N/C=C.O	74.6 ± 0.5	+12.6 ± 0.5  (loss of water)